Easiest reactions found, calculated (electronic energies, gas phase; reactants and products apart; closed-shell steps only)

reaction, barrier, reaction energy (kJ/mol)
O=C(/C=C(\O)c1ccc(Cl)cc1)CCO -> O=C(/C=C(\O)CCO)c1ccc(Cl)cc1 | 15 ± 4 | 1 ± 4
C[Si@H]1C2=N[C@H]21.N=C(O)C(N)O -> C[Si@H]1C2=N[C@H]21.NC(=O)C(N)O | 125 ± 3 | -64 ± 3
CC1=C([C@H](O)O[SiH3])[C@H](C)[C@H]1O -> C/C=C(/C(C)=C/O)C(O)O[SiH3] | 123 ± 3 | -19 ± 3
CC1=C([C@H](O)O[SiH3])[C@H](C)[C@H]1O -> CC1=C(C=O)[C@H](C)[C@H]1O.O[SiH3] | 204 ± 3 | 40 ± 3
CC1=C([C@H](O)O[SiH3])[C@H](C)[C@H]1O -> C/C=C(\[C@H](C)C=O)[C@H](O)O[SiH3] | 331 ± 9 | -49 ± 3
CC1=C([C@H](O)O[SiH3])[C@H](C)[C@H]1O -> CC1=CC(C)=C1C(O)O[SiH3].O | 367 ± 3 | 188 ± 3
OB(O)[C@H]1[C@H]2C=C[C@H]21 -> OB(O)C1C=CC=C1 | 118 ± 9 | -205 ± 2
CCOC1(Br)CCC=C=N1 -> CCO[C@]1(Br)CC[C@@H]1C#N | 108 ± 9 | -145 ± 3
CCOC1(Br)CCC=C=N1 -> Br.CCOC1=CCC=C=N1 | 117 ± 3 | 107 ± 3
CCOC1(Br)CCC=C=N1 -> CCBr.O=C1CCC=C=N1 | 241 ± 3 | 6 ± 3
CCOC1(Br)CCC=C=N1 -> CCO[C@H]1N=C=CC[C@H]1Br | 269 ± 3 | 30 ± 3
O=CC(O)NCO -> O[C@H]1NCO[C@H]1O | 173 ± 2 | -16 ± 2
O=CC(O)NCO -> NCO.O=CC=O | 177 ± 2 | 79 ± 2
O=CC(O)NCO -> C=O.NC(O)C=O | 193 ± 2 | 69 ± 2
O=CC(O)NCO -> C=NC(O)C=O.O | 248 ± 2 | 51 ± 2
O=CC(O)NCO -> O.O=C/C=N\CO | 275 ± 2 | 78 ± 2
NOOCC=O -> O=[NH+]C(O)C[O-] | 148 ± 2 | -53 ± 2
C[O+](COCC(F)(F)F)[B-](F)(F)F -> CF.FB(F)OCOCC(F)(F)F | 275 ± 4 | 89 ± 4
O=C(/C=C/O)CC1CCC1 -> O/C=C/C(O)=C/C1CCC1 | 291 ± 2 | 49 ± 2
O=C(/C=C/O)CC1CCC1 -> O=C/C=C(/O)CC1CCC1 | 298 ± 2 | 5 ± 2
O=C(/C=C/O)CC1CCC1 -> C=C1CCC1.O=C=CCO | 301 ± 2 | 156 ± 2
O=C(/C=C/O)CC1CCC1 -> O=C1C[C@H](O)[C@H]1C1CCC1 | 330 ± 2 | 34 ± 2
CC(=O)/C=C(/O)CO -> C/C(O)=C/C(O)=C/O | 121 ± 1 | 37 ± 1
CC(=O)/C=C(/O)CO -> CC1=CC(=O)CO1.O | 143 ± 1 | -1 ± 1
CC(=O)/C=C(/O)CO -> C/C(O)=C\C(=O)CO | 307 ± 2 | 1 ± 1
CC(=O)/C=C(/O)CO -> C.O=C=C/C(O)=C/O | 349 ± 1 | 122 ± 1
CC(=O)/C=C(/O)CO -> CC(=O)C=C=CO.O | 385 ± 2 | 137 ± 1
C=C(O)CC(O)Cl -> C=C(C)O.O=CCl | 147 ± 2 | 52 ± 2
C=C(O)CC(O)Cl -> C=C(O)CC=O.Cl | 161 ± 2 | 53 ± 2
C=C(O)CC(O)Cl -> C=C(O)/C=C/O.Cl | 200 ± 2 | 72 ± 2
C=C(O)CC(O)Cl -> C=C(O)/C=C\O.Cl | 207 ± 2 | 59 ± 2
C=C(O)CC(O)Cl -> CC(=O)CC(O)Cl | 239 ± 2 | -52 ± 2
COCC(=O)/C=C(\O)S -> COC/C(O)=C/C(=O)S | 6 ± 3 | -20 ± 3
COCC(=O)/C=C(\O)S -> COCC(=O)CC(O)=S | 216 ± 3 | 10 ± 3
COCC(=O)/C=C(\O)S -> COCC(=O)C=C=O.S | 260 ± 3 | 83 ± 3
COCC(=O)/C=C(\O)S -> COC.O=C=CC(=O)S | 275 ± 3 | 91 ± 3
COCC(=O)/C=C(\O)S -> OC(S)/C=C1/COCO1 | 360 ± 3 | 56 ± 3